Reactions found by calculation (gas phase, electronic energies; reactants and products apart; closed-shell steps only)

C[C@@H]1OC([C:2](=C=O)[Br:3])=C[C@@H:1]1C>>CC1OC(=[C:2]=C=O)C=[C:1]1C.[BrH:3]
broken C1-H4, C2-Br3; formed Br3-H4
ΔE = 43 ± 3 kJ/mol   Ea = 244 ± 3 kJ/mol

C[C@H:1]1C=C(C(Br)=C=O)[O:2][C@H:3]1C>>C/[C:1](=C/C(C(Br)=C=O)=[O:2])[CH2:3]C
broken C1-H4, O2-C3; formed C3-H4
ΔE = -20 ± 3 kJ/mol   Ea = 250 ± 3 kJ/mol

C[C@H]1[CH:1]=C(C(Br)=C=O)[O:2][C@H:3]1[CH3:4]>>CC([CH2:1]C(C(Br)=C=O)=[O:2])[CH:3]=[CH2:4]
broken O2-C3, C4-H5; formed C1-H5
ΔE = -1 ± 3 kJ/mol   Ea = 303 ± 9 kJ/mol

CC(Cl)S[C:3]#[N:4].PN1OC([OH:1])=[CH:2]1>>C[C@@H](Cl)S/[CH:3]=[N:4]/[C@H:2]1C(=[O:1])ON1P
broken O1-H5; formed C2-N4, H5-C3
ΔE = -164 ± 4 kJ/mol   Ea = 118 ± 4 kJ/mol

NCC(=O)[CH:1]([OH:2])[S:3]C=[O:4]>>C(=[S:3])[OH:4].NCC(=O)[CH:1]=[O:2]
broken C1-S3, O2-H5; formed O4-H5
ΔE = 85 ± 3 kJ/mol   Ea = 96 ± 3 kJ/mol

O=C(C[NH2:1])C(O)[S:2][CH:3]=O>>O=C(C[NH:1][CH:3]=O)C(O)[SH:2]
broken N1-H4, S2-C3; formed N1-C3, S2-H4
ΔE = -41 ± 3 kJ/mol   Ea = 137 ± 3 kJ/mol

NCC(=O)[CH:1]([OH:2])[S:3][CH:4]=O>>NCC(=O)[CH:1]=[S:3].O=[CH:4][OH:2]
broken C1-O2, S3-C4; formed O2-C4
ΔE = 47 ± 3 kJ/mol   Ea = 176 ± 3 kJ/mol

NCC(=[O:1])[CH:2](O)[S:3][CH:4]=O>>NC/C([OH:1])=[CH:2]\O.O=[C:4]=[S:3]
broken C2-S3, C4-H5; formed O1-H5
ΔE = 0 ± 3 kJ/mol   Ea = 213 ± 3 kJ/mol

NCC(=O)C(S[CH:2]=[O:3])[OH:1]>>NCC(=O)[C@@H]1S[C@H:2]([OH:3])[O:1]1
broken O1-H4; formed O1-C2, O3-H4
ΔE = 58 ± 3 kJ/mol   Ea = 249 ± 3 kJ/mol

C[O:1][O:2][CH:3](CC([O-])=[S:4])[N+:5](C)=O>>C[N:5]=O.C[O:1][S:4]C(=O)C[CH:3]=[O:2]
broken O1-O2, C3-N5; formed O1-S4
ΔE = -237 ± 9 kJ/mol   Ea = 79 ± 9 kJ/mol

COOC(CC(=S)[O-:1])[N+:2](=O)[CH3:3]>>COOC(CC(=S)[O:1][CH3:3])[N:2]=O
broken N2-C3; formed O1-C3
ΔE = -63 ± 9 kJ/mol   Ea = 231 ± 9 kJ/mol

O=C1CC[CH:4]([S:3][CH2:2]C=[CH2:1])O1>>C([CH3:1])=[CH2:2].O=C1CC[C:4](=[S:3])O1
broken C2-S3, C4-H5; formed C1-H5
ΔE = 60 ± 3 kJ/mol   Ea = 177 ± 3 kJ/mol

C=CCS[CH:1]1[CH2:2]CC(=O)[O:3]1>>C=CCS/[CH:1]=[CH:2]/CC(=O)[OH:3]
broken C1-O3, C2-H4; formed O3-H4
ΔE = 39 ± 3 kJ/mol   Ea = 279 ± 3 kJ/mol

C=CCS[CH:1]1CC[C:2](=O)[O:3]1>>C=CCS[C:1](CC[CH:2]=O)=[O:3]
broken C1-H4, C2-O3; formed C2-H4
ΔE = 45 ± 3 kJ/mol   Ea = 308 ± 3 kJ/mol

C=CCSC1C[CH2:1][C:2](=O)[O:3]1>>C=CCSC(C[CH:1]=[C:2]=O)[OH:3]
broken C1-H4, C2-O3; formed O3-H4
ΔE = 136 ± 3 kJ/mol   Ea = 335 ± 3 kJ/mol

C=CCSC1C[CH2:1]C(=[O:2])O1>>C=CCSC1C[CH:1]=C([OH:2])O1
broken C1-H3; formed O2-H3
ΔE = 114 ± 3 kJ/mol   Ea = 350 ± 3 kJ/mol

O=[C:1]=C1C=CCC1=[S:2]>>O=[C:1]1C2=C(CC=C2)[S:2]1
formed C1-S2
ΔE = 44 ± 2 kJ/mol   Ea = 52 ± 2 kJ/mol

CCC1=C=[CH:1][O:2][CH:3](O)[CH2:4]1>>CCC(C#[CH:1])=[CH2:4].O[CH:3]=[O:2]
broken C1-O2, C3-C4
ΔE = -56 ± 2 kJ/mol   Ea = 139 ± 2 kJ/mol

CC[C:1]1=C=C[O:2][CH:3](O)[CH2:4]1>>CC[C:1]#CC=[O:2].O[CH:3]=[CH2:4]
broken C1-C4, O2-C3
ΔE = 30 ± 2 kJ/mol   Ea = 148 ± 2 kJ/mol

CCC1=C=C[O:1][CH:2]([OH:3])C1>>CCC(=C=C[OH:1])C[CH:2]=[O:3]
broken O1-C2, O3-H4; formed O1-H4
ΔE = -69 ± 2 kJ/mol   Ea = 176 ± 2 kJ/mol

N#CC(=O)[CH:1]1S[CH2:4][CH2:3][O:2]1>>N#C/C([O-])=[CH:1]/[S+]=[CH2:4].[O:2]=[CH2:3]
broken C1-O2, C3-C4
ΔE = 208 ± 3 kJ/mol   Ea = 253 ± 3 kJ/mol

N#CC(=[O:1])[CH:2]1OCCS1>>N#C/C([OH:1])=[C:2]1\OCCS1
broken C2-H3; formed O1-H3
ΔE = 7 ± 3 kJ/mol   Ea = 300 ± 3 kJ/mol

N#CC(=O)C1O[CH2:1][CH2:2][S:3]1>>N#CC(=O)C(O[CH:1]=[CH2:2])[SH:3]
broken C1-H4, C2-S3; formed S3-H4
ΔE = 81 ± 3 kJ/mol   Ea = 331 ± 3 kJ/mol